Isomers by computed energy, kcal/mol (gas phase, electronic energies; best shapes found; ±0.6 kcal/mol)

C/C(F)=C\C(=O)C(N)(O)F  0
C[C@@H](F)[C@H](O)C(=O)C(=N)F  9
C[C@@H](F)[C@@H]1O[C@@](N)(F)C1=O  15

COP(=O)(CC(=O)CSC)OC  0
COP(=O)(/C=C(\O)CSC)OC  0
COP(=O)(C/C(O)=C\SC)OC  8
C=P(OC)(OC)OC(=O)CSC  42

CS[C@@H]1N=C(C)[Si@@](C)(S)N1  0
C=C1N[C@@H](SC)N[Si@]1(C)S  7
CS[C@@H]1N=C(C)[Si@@](C)([S-])[NH2+]1  10
C/C=N/C(N[Si](C)=S)SC  11

COC(=O)C(O)C(C)=O  0
COC(=O)/C(O)=C(\C)O  1
C=C(O)/C(O)=C(\O)OC  33

CCC(=O)N/C=C\S  0
CCC(=O)SCC=N  6
CCC1(O)NC=CS1  8

N=C1OCCCC1O  0
N[C@@]1(O)C=CC[C@H]1O  5
N=C1[C@H](O)CC[C@H]1O  6
N[C@@]12O[C@@H]1CC[C@H]2O  13
N[C@@]1(O)[C@@H]2CC[C@H]1O2  22
CC[C@H]1O[C@@]1(N)C=O  24

CC(C)CC(=O)COO  0
CC(C)/C=C(\O)COO  10
CC(C)C/C(O)=C\OO  12

CCC1=NC/C(=N\O)O1  0
CCC1=NCC(N=O)O1  19
CCC(=O)N1CC=NO1  26
CCC(=O)/N=C\CN=O  27
C/C=C1/NCC(N=O)O1  34
CC=C=NCC(O)N=O  49

O=C(CC(F)(F)F)CP(=O)(O)O  0
O=P(O)(O)/C=C(\O)CC(F)(F)F  1
O=P(O)(O)C/C(O)=C\C(F)(F)F  8
O=P(O)(O)C/C(O)=C/C(F)(F)F  9
O=C(C=P(O)(O)O)CC(F)(F)F  34
C=P(O)(O)OC(=O)CC(F)(F)F  38

CC1OPOP1F  0
CC(=O)POPF  26
CC1(F)OPOP1  29
C/C(F)=P/OPO  42
C=C(F)POPO  46